Loss of hydrogen, calculated (gas phase, electronic energies; products apart; closed-shell steps only; machine-learned potential, ±0.02 eV)

barrier, reaction energy in eV
C[BH2-][SH+]CCO>>CBSCCO.[H][H]  0.95  -0.30
C=CCC[SH+][BH2-]C>>C=CCCSBC.[H][H]  0.96  -0.24
[BH3-]/[O+]=C\CC1CC1>>BO/C=C/C1CC1.[H][H]  1.04  -0.19
C[SiH2]C(=N)P(Br)CN>>C[SiH]1NCP(Br)C1=N.[H][H]  2.05  0.01
BrC1=NCNC1>>Brc1c[nH]cn1.[H][H]  2.36  0.40
OBCO>>OB1CO1.[H][H]  2.37  0.80
CC(=O)C(C)(S)C=O>>CC(=O)C1(C)SC1=O.[H][H]  2.64  1.25
C/C=C\NBO>>C=C/C=N/BO.[H][H]  3.30  1.95
CCC(C)(O)CCS>>CCC(C)(O)CC=S.[H][H]  3.59  1.51
CC(C)=C(C)CCO>>CC(C)=C(C)CC=O.[H][H]  3.99  1.08